Computed reactant, transition state and product (gas phase, electronic energies; machine-learned potential, ±0.02 eV)

C=CN(C)OC#CC → C/N=C\CC(C)=C=O ([3,3] sigmatropic shift)

Reactant (Å):
C -2.5 -0.1 -0.0
C -1.6 0.2 0.9
N -0.6 -0.6 1.5
C -0.3 -1.8 0.8
O 0.6 0.1 1.7
C 1.1 0.6 0.6
C 1.6 1.0 -0.4
C 2.2 1.5 -1.7
H -3.2 0.6 -0.3
H -2.5 -1.1 -0.5
H -1.6 1.2 1.4
H -1.2 -2.5 0.8
H 0.5 -2.3 1.3
H 0.0 -1.7 -0.2
H 2.7 2.4 -1.5
H 1.5 1.7 -2.4
H 3.0 0.8 -2.1

Transition state (Å), 0.32 eV above it:
C -1.6 0.1 -0.3
C -1.4 0.2 1.1
N -0.7 -0.7 1.8
C -0.3 -1.9 1.2
O 1.0 0.1 1.8
C 1.2 0.5 0.6
C 1.3 0.9 -0.6
C 1.5 1.4 -1.9
H -2.2 0.9 -0.7
H -1.3 -0.7 -0.8
H -1.7 1.1 1.6
H -1.3 -2.5 1.0
H 0.3 -2.5 1.8
H 0.1 -1.8 0.2
H 2.0 2.4 -1.8
H 0.6 1.6 -2.4
H 2.2 0.8 -2.5

Product (Å), at -3.06 eV:
C -0.9 0.3 -0.4
C -1.4 0.1 1.0
N -1.2 -0.9 1.7
C -0.4 -2.0 1.2
O 1.9 0.9 1.6
C 1.3 0.9 0.6
C 0.5 0.8 -0.5
C 1.1 1.3 -1.8
H -1.5 1.1 -0.9
H -1.0 -0.6 -1.0
H -2.0 0.9 1.4
H -1.0 -2.9 1.2
H 0.4 -2.2 2.0
H 0.1 -1.9 0.3
H 2.1 1.6 -1.7
H 0.5 2.1 -2.2
H 1.1 0.5 -2.5

Bond lengths, start to saddle to product (Å; atoms in order): N3-O5 1.47, 1.80, 3.59; C1-C7 4.25, 3.00, 1.51